Computed reactions and their energies (electronic energies, gas phase; products apart; closed-shell steps only; ±3 kJ/mol)

product, reaction energy (kJ/mol)

**C=C(F)CN/C(F)=C\F**
C=C(F)CC(F)C(=N)F	-90
C=C(F)[CH-]/[NH+]=C(/F)CF	91
CC1(F)CN1/C(F)=C\F	42
C=C=CN/C(F)=C\F.F	115

* * *

**CCO[C@@H](C)[C@@](C)(O)CF**
CCO/C(C)=C(\C)CF.O	68
CCOC(C)/C(C)=C/F.O	69
CCOC(C)/C(C)=C\F.O	66
C.CCOC(C)C(=O)CF	63
CC(=O)CF.CCOCC	69
CC[C@@H](F)[C@](C)(O)[C@H](C)O	-39

* * *

**CCC(Cl)(C=O)CS[SiH2]C**
CC[C@@]1(Cl)CO[Si@H](C)SC1	-176
CC[C@@]1(Cl)CO[Si@@H](C)SC1	-175
CC/C(C=O)=C\S[SiH2]C.Cl	44
CC/C(C=O)=C/S[SiH2]C.Cl	58
C/C=C(/C=O)CS[SiH2]C.Cl	63
CC[C@@]1(CS[SiH2]C)O[C@H]1Cl	72
CC[C@@]1(Cl)CS[Si@@H](C)[C@H]1O	-61

* * *

**CCCC(C)=C=C(C)CP**
C=CC.CC#CC(C)CP	108

* * *

**CC(N)(CCl)/N=N\C=O**
CC1(CCl)NN1/N=C\O	97

* * *

**CC(C)C(N)(F)S**
CC(C)C(N)=S.F	-1
CC(C)C([NH3+])(F)[S-]	92
CC(C)C(=N)S.F	46
CC(C)C(=N)F.S	50
CC(C)=C(N)S.F	67

* * *

**CC1=NCC(C)(C)OC1**
C=NC(=C)C.CC(C)=O	105
C=C1COC(C)(C)CN1	29
CC(C)=C/N=C(/C)CO	57
C=NC(C)COC(=C)C	98
C=C(C)C/N=C(/C)CO	88
C/C(C=O)=N/CC(C)C	40

* * *

**CC1(C)CCC2(CN2)N1**
CC1(C)CCC(CN)=N1	-96
CC1(C)CCC(C=N)N1	-65
CC(C)(N)CCC1=NC1	65
CCC(C)(C)NC1=NC1	51